Calculated reactions, lowest barriers found (gas phase, electronic energies; relative to separate molecules; products apart, ions in contact; closed-shell steps only)

# C=C1NCCC1N

| product | barrier (kcal/mol) | reaction energy (kcal/mol) |
|---|---|---|
| C[C@@]12NCC[C@@H]1N2 | 59.7 ± 0.5 | 10.1 ± 0.5 |
| CC1=NCCC1N | 65.4 ± 0.5 | -7.6 ± 0.5 |
| [CH-]=C1[NH2+]CCC1N | 79.7 ± 0.5 | 67.9 ± 0.5 |
| C=C1[NH2+]C[CH-]C1N | 82.8 ± 0.5 | 77.0 ± 0.5 |
| C=CN/C(C)=C/N | 86.4 ± 2.1 | 14.0 ± 0.5 |
| C[C@@]12NC[C@@H]1[C@@H]2N | 95.7 ± 2.1 | 31.7 ± 0.5 |
| C=C(C=N)NCC | 100.9 ± 0.5 | 6.5 ± 0.5 |

---

# CC(N)(F)C=N.CN1NC1N

| product | barrier (kcal/mol) | reaction energy (kcal/mol) |
|---|---|---|
| CN1[C@@H](N)N1[C@H](N)[C@@](C)(N)F | 51.9 ± 0.8 | -17.4 ± 0.8 |
| CN1N[C@@H]1NNC[C@@](C)(N)F | 98.7 ± 0.8 | 10.7 ± 0.8 |

---

# C#CC(F)N=C.CC#CC(O)=S

| product | barrier (kcal/mol) | reaction energy (kcal/mol) |
|---|---|---|
| C=NC(F)C1=CC(C)=C=C(O)S1 | 27.8 ± 0.9 | -36.1 ± 0.8 |
| C=C=C(/C=C/C(F)N=C)C(O)=S | 29.9 ± 0.8 | -45.0 ± 0.8 |
| C#CC(F)NCC(=C=C)C(O)=S | 32.8 ± 0.9 | -25.2 ± 0.9 |

---

# C1=CCOCN=1.CN1CC=NC1

| product | barrier (kcal/mol) | reaction energy (kcal/mol) |
|---|---|---|
| C1=C[N-]COC1.CN1CC#[N+]C1 | 35.8 ± 2.2 | 22.6 ± 2.2 |

---

# C[C@@H]1C=C[C@@H](ON)C1

| product | barrier (kcal/mol) | reaction energy (kcal/mol) |
|---|---|---|
| CC1CC=CC1.N=O | 46.6 ± 0.6 | 26.2 ± 0.6 |
| C[C@H]1C[C@H]2C[C@@H]1NO2 | 67.2 ± 0.6 | -8.8 ± 0.6 |

---

# C[C@@]1(N)CO[C@@H]1C(=S)C=O

| product | barrier (kcal/mol) | reaction energy (kcal/mol) |
|---|---|---|
| CC(=N)CO/C=C(/S)C=O | 27.9 ± 0.8 | -6.7 ± 0.7 |
| C[C@@]12CO[C@@H]1[C@](S)(C=O)N2 | 39.7 ± 0.8 | 9.5 ± 0.7 |
| C/C(N)=C/C(=S)C=O.C=O | 49.7 ± 2.1 | -10.2 ± 0.7 |
| CC(N)(C=O)/C=C(\S)C=O | 50.0 ± 0.7 | -21.4 ± 0.7 |
| [CH2-][C@@]1([NH3+])CO[C@@H]1C(=S)C=O | 78.9 ± 0.7 | 63.6 ± 2.2 |
| COC(C(C)=N)C(=S)C=O | 93.9 ± 0.7 | -2.5 ± 0.7 |

---

# CC(O)(CF)CCN

| product | barrier (kcal/mol) | reaction energy (kcal/mol) |
|---|---|---|
| C=CC(C)(O)CF.N | 68.1 ± 0.6 | 15.9 ± 0.6 |
| C=C(CF)CCN.O | 70.2 ± 0.6 | 18.3 ± 0.6 |
| C/C(=C/F)CCN.O | 74.9 ± 0.6 | 15.7 ± 0.6 |
| C.NCCC(=O)CF | 90.9 ± 0.6 | 11.7 ± 0.6 |
| CC(=O)CCN.CF | 91.2 ± 0.6 | 12.3 ± 0.6 |
| C=N.CC(C)(O)CF | 107.2 ± 0.6 | 21.1 ± 0.6 |

---

# CC#C/C(F)=N\C(N=O)=N\O

| product | barrier (kcal/mol) | reaction energy (kcal/mol) |
|---|---|---|
| CC1=C=C(F)N=C(N=O)N1O | 24.9 ± 2.2 | 1.8 ± 2.1 |